Calculated reaction energies (gas phase, no zero-point energy; relative to the pair in contact; products in contact; closed-shell steps only; machine-learned potential)

reaction, reaction energy (kcal/mol)
CC=C=O.[Br-] >> CC#CO.[Br-]  +17.4 ± 0.4
CC=C=O.[Br-] >> [O-]/C=C/CBr  +33.0 ± 0.5
CC=C=O.[Br-] >> C/C([O-])=C\Br  +25.3 ± 0.5
CC=C=O.[Br-] >> C#C[O-].CBr  +47.1 ± 0.5
CC(O)=C=O.[Br-] >> CC(=O)C=O.[Br-]  -12.5 ± 0.4
CC(O)=C=O.[Br-] >> CC#C[O-].OBr  +66.1 ± 0.5
CC(=O)CC(C)=C=O.[Cl-] >> CC(=O)CC#C[O-].CCl  +45.0 ± 0.7
CC#CCC=C=O.[Cl-] >> CC1=C(Cl)CC=C1[O-]  -14.5 ± 0.6
CC#CCC=C=O.[Cl-] >> CC#CCC#CO.[Cl-]  +17.8 ± 0.6
CC#CCC=C=O.[Cl-] >> C#C[O-].C=C=C(C)Cl  +44.8 ± 0.6
CC#CCC=C=O.[Cl-] >> CC#C/C([O-])=C\CCl  +20.1 ± 0.6
C=CCC=C=O.[Cl-] >> C=CC/C=C(\[O-])Cl  +2.2 ± 0.5
C=CCC=C=O.[Cl-] >> C#C[O-].C=CCCl  +40.3 ± 0.5
O=C=CCC1CC1.[Cl-] >> [O-]/C(Cl)=C\CC1CC1  +4.1 ± 0.6
O=C=CCC1CC1.[Cl-] >> OC1=CC[C@@H]2C[C@H]12.[Cl-]  -19.6 ± 0.6
O=C=CCC1CC1.[Cl-] >> O=C=CC[CH-]CCCl  +53.3 ± 0.6
O=C=CCC1CC1.[Cl-] >> O/C(Cl)=[C-]/CC1CC1  +55.3 ± 0.6
O=C=CCC1CC1.[Cl-] >> C#C[O-].ClCC1CC1  +39.5 ± 0.6
O=C=CCCO.[Cl-] >> OC#CCCO.[Cl-]  +18.0 ± 0.5
O=C=CCCO.[Cl-] >> C#C[O-].OCCCl  +44.7 ± 0.5
O=C=CCCCO.[Cl-] >> [O-]/C(Cl)=C\CCCO  +3.7 ± 0.6
O=C=CCCCO.[Cl-] >> O=C=CCCCCl.[OH-]  +48.0 ± 0.6
O=C=CCCCO.[Cl-] >> C#C[O-].OCCCCl  +37.5 ± 0.6
O=C=CCC1CO1.[C-]#N >> N#CCC([O-])CC=C=O  -26.8 ± 0.6
O=C=CCC1CO1.[C-]#N >> N#CC(C[O-])CC=C=O  -21.7 ± 0.6
O=C=CCc1ccc(C(F)(F)F)cc1.[C-]#N >> C#N.[O-]C#CCc1ccc(C(F)(F)F)cc1  +8.5 ± 1.1
O=C=CCc1ccc(C(F)(F)F)cc1.[C-]#N >> C#C[O-].N#CCc1ccc(C(F)(F)F)cc1  +3.1 ± 1.1
CC(=O)CC=C=O.[C-]#N >> CC(=O)C/C=C(/[O-])C#N  -22.3 ± 0.6
CC(=O)CC=C=O.[C-]#N >> C#N.CC(=O)CC#C[O-]  +12.2 ± 0.6
CC(=O)CC=C=O.[C-]#N >> C#N.C/C([O-])=C/C=C=O  +0.3 ± 0.6
CC(=O)CC=C=O.[C-]#N >> C#N.C=C([O-])CC=C=O  +5.3 ± 0.6
Cc1ccc(CC=C=O)cc1.[C-]#N >> C#N.Cc1ccc(CC#C[O-])cc1  +8.9 ± 0.9